N#C/C=C/O with 10 partners: lowest calculated barriers found (gas phase, electronic energies; relative to separate molecules; closed-shell steps only; machine-learned potential)

| partner | products | barrier (kcal/mol) | reaction energy (kcal/mol) |
|---|---|---|---|
| formaldehyde oxide | O/C=C/C1=NCOO1 | -4.3 ± 0.6 | -56.8 ± 0.6 |
| hydroxyborane | N#CC(BO)CO | 14.2 ± 0.5 | -30.6 ± 0.5 |
| diazomethane | N#C[C@H]1CN=N[C@@H]1O | 16.3 ± 0.6 | -31.9 ± 0.6 |
| pyrrole | N#C[C@H](C=O)[C@@H]1CC=CN1 | 25.9 ± 0.7 | -4.2 ± 0.7 |
| 1,3-butadiene | C=C[C@H](C)[C@H](C#N)C=O | 28.0 ± 0.6 | -25.4 ± 0.6 |
| aniline | N#C[C@H]1[C@H]2C=C[C@H](C(N)=C2)[C@@H]1O | 35.5 ± 0.9 | +2.6 ± 0.8 |
| hydrogen fluoride | N#CCC(O)F | 42.2 ± 0.4 | -16.2 ± 0.4 |
| hydrogen sulfide | N#CCC(O)S | 46.5 ± 0.4 | -17.5 ± 0.4 |
| methyl vinyl ether | CO[C@H]1CN=C=C[C@@H]1O | 50.3 ± 0.6 | +24.5 ± 0.7 |
| trimethylphosphine | CP(C)CC(O)C=C=N | 77.2 ± 0.7 | +7.2 ± 0.6 |